Easiest reactions found, calculated (gas phase, no zero-point energy; relative to separate molecules; from a machine-learned potential, ±0.8 kcal/mol)

reaction, barrier, reaction energy (kcal/mol)
CONCS.N=CC1(Cl)CO1 >> CONCS[C@H](N)[C@]1(Cl)CO1  32.5  -20.5